Lowest calculated barriers found (gas phase, electronic energies; products apart; closed-shell steps only; from a machine-learned potential, ±3 kJ/mol)

CSC(Cl)CCC(F)F
* C[S+](Cl)[CH-]CCC(F)F, Ea = 190 kJ/mol; reaction energy +121 kJ/mol
* CSCC(Cl)CC(F)F, Ea = 284 kJ/mol; reaction energy +5 kJ/mol
* CC(CCC(F)F)SCl, Ea = 296 kJ/mol; reaction energy +4 kJ/mol
* CSC(Cl)C/C=C/F.F, Ea = 304 kJ/mol; reaction energy +93 kJ/mol
* CSC(Cl)C/C=C\F.F, Ea = 306 kJ/mol; reaction energy +91 kJ/mol
* CCl.FC(F)CCC=S, Ea = 363 kJ/mol; reaction energy +98 kJ/mol

---

CC(=O)CCCC(Cl)CC#N
* CC(=O)CCC/C=C/C#N.Cl, Ea = 244 kJ/mol; reaction energy +74 kJ/mol
* CC(=O)CC/C=C/CC#N.Cl, Ea = 246 kJ/mol; reaction energy +78 kJ/mol
* C=C(O)CCCC(Cl)CC#N, Ea = 295 kJ/mol; reaction energy +48 kJ/mol
* C=C=N.CC(=O)CC/C=C\Cl, Ea = 308 kJ/mol; reaction energy +209 kJ/mol
* C.N#CCC(Cl)CCC=C=O, Ea = 378 kJ/mol; reaction energy +113 kJ/mol
* CC(=O)CCCC(Cl)C=C=N, Ea = 383 kJ/mol; reaction energy +109 kJ/mol
* C=C=O.CCCC(Cl)CC#N, Ea = 396 kJ/mol; reaction energy +116 kJ/mol
* CC(=O)C[C@@H]1C[C@@H](Cl)CC1=N, Ea = 401 kJ/mol; reaction energy -2 kJ/mol